Calculated reaction energies (gas phase, no zero-point energy; relative to separate molecules; ±0.8 kcal/mol)

Start: CC1=NC/1=N/C=O

| product | reaction energy (kcal/mol) |
|---|---|
| CC12N=C1N=CO2 | +25 |
| C=C1N=C1/N=C\O | +11 |
| CC1=NC1N=C=O | -17 |

* * *

Start: C=C(Cl)C1=CC1.CNC#CO

| product | reaction energy (kcal/mol) |
|---|---|
| C=C(Cl)C12CC1C(O)=[C-][NH+]2C | -40 |
| CNC(=C=O)CC(Cl)C1=CC1 | -50 |
| CNC(=C=O)CC(Cl)=C1CC1 | -66 |
| C=C(Cl)[C@@H]1C[C@H]1OC#CNC | -37 |